Calculated reactions (electronic energies, gas phase; ±0.7 kcal/mol)

reaction, barrier (kcal/mol)
CCCC(O)(F)NCS -> CCCC(=O)NCS.F | 18.1
CCCC(O)(F)NCS -> CCCC(O)(F)[NH2+]C[S-] | 36.7
CCCC(O)(F)NCS -> CCC/C(O)=N/CS.F | 37.0
CCCC(O)(F)NCS -> CCCC(=O)F.NCS | 37.1
CCCC(O)(F)NCS -> C=NC(O)(F)CCC.S | 43.9
C[SiH2][SiH]1N=C(N)C(S)=C1Br -> C[SiH2]n1[siH]c(Br)c(S)c1N | 31.6
C[SiH2][SiH]1N=C(N)C(S)=C1Br -> C[SiH2][SiH]1NC(=N)C(S)=C1Br | 46.0
C[SiH2][SiH]1N=C(N)C(S)=C1Br -> C[SiH-][SiH]1NC(=[NH2+])C(S)=C1Br | 56.4
C[SiH2][SiH]1N=C(N)C(S)=C1Br -> C[SiH2][SiH](Br)C#CS.N#CN | 67.9
C[SiH2][SiH]1N=C(N)C(S)=C1Br -> C[SiH2][SiH]1NC(=[NH2+])C([S-])=C1Br | 80.6